Loss of methanethiol: 8 computed examples (gas phase, no zero-point energy; products apart; closed-shell steps only; ±0.7 kcal/mol)

reaction energy in kcal/mol
CSC(C)(O)N(C)CC(C)C | CC(=O)N(C)CC(C)C.CS | -6
CSC/N=C1/CC1C | C=NC1=C(C)C1.CS | +34
CN[C@H](F)[C@](C)(F)SC | C=C(F)C(F)NC.CS | +28
CSN/C(C)=N\CC(C)O | CC(=N)/N=C/C(C)O.CS | +8
CSC1(N)CCPC1(O)O | CS.N=C1CCPC1(O)O | +19
CSC1NCC=C1C | CS.Cc1cc[nH]c1 | -1
CSC1NCC=C1C | CC1=CCN=C1.CS | +13
CC/C(CSC)=C(\S)C(C)C | C=C(CC)C(S)=C(C)C.CS | +20